Calculated reactions (gas phase, no zero-point energy; products apart; from a machine-learned potential, ±0.7 kcal/mol)

CN1CCC[N:2]([CH2:3][OH:4])C1=[CH2:1]>>CN1CCC[N:2]=C1[CH3:1].[CH2:3]=[O:4]
broken N2-C3, O4-H5; formed C1-H5
barrier 24 kcal/mol, energy change 9 kcal/mol

C=C1N(C)CCC[N:1]1[CH2:2][OH:3]>>C=C1N(C)CCC[NH:1]1.[CH2:2]=[O:3]
broken N1-C2, O3-H4; formed N1-H4
barrier 43 kcal/mol, energy change 19 kcal/mol

C=C1N(CO)C[CH2:3][CH2:2][N:1]1C>>C=C(N(CO)C[CH:3]=[CH2:2])[NH:1]C
broken N1-C2, C3-H4; formed N1-H4
barrier 77 kcal/mol, energy change 16 kcal/mol

CN1C[CH2:2][CH2:3][N:4](CO)C1=[CH2:1]>>CN(C[CH:2]=[CH2:3])/C([CH3:1])=[N:4]/CO
broken C2-H5, C3-N4; formed C1-H5
barrier 78 kcal/mol, energy change 8 kcal/mol